Loss of bromide: 7 computed examples (electronic energies, gas phase; relative to separate molecules; products in contact; closed-shell steps only; from a machine-learned potential)

(reaction energy, barrier; kcal/mol)
- C=C1NC2(Br)OON12 → C=C1NC(=O)[N+]1=O.[Br-]: -49 ± 2, 9 ± 2
- [O-]/C=C\Br → C#CO.[Br-]: 8 ± 1, 66 ± 1
- C/N=C(\C)C(C)CBr → C=C(C)/C(C)=[NH+]/C.[Br-]: 5 ± 1, 62 ± 1
- C[C@H](N)C[C@H](C)Br → C/C=C/C(C)[NH3+].[Br-]: 9 ± 1, 64 ± 1
- CN1C[C@H]2CC[C@H](Br)N[C@H]21 → C[NH+]1CC2CCC=NC21.[Br-]: 9 ± 1, 45 ± 1
- CC(O)(Br)C=O.N=C1CCC1=N → CC(=O)C=O.N=C1CCC1=[NH2+].[Br-]: -6 ± 1, 5 ± 1
- [O-]/C=C\Br → C=C=O.[Br-]: -28 ± 1, 28 ± 1